Easiest reactions found, calculated (gas phase, no zero-point energy; products apart; closed-shell steps only; from a machine-learned potential)

CC1C=C(OO)NC1
1. CC1CN=C(OO)C1; reaction energy -17.4 ± 0.6 kcal/mol, barrier 76.9 ± 0.6 kcal/mol

* * *

C=C1NCC1(C)O
1. C[C@@]12CN[C@]1(C)O2; reaction energy 10.3 ± 0.5 kcal/mol, barrier 47.5 ± 0.5 kcal/mol
2. C=C(N)CC(C)=O; reaction energy -24.2 ± 0.5 kcal/mol, barrier 66.3 ± 2.1 kcal/mol
3. C=C1CNC1=C.O; reaction energy 17.8 ± 0.5 kcal/mol, barrier 73.9 ± 0.5 kcal/mol  (loss of water)
4. C[C@@]1(O)CN2C[C@@H]21; reaction energy 14.9 ± 0.5 kcal/mol, barrier 76.1 ± 0.5 kcal/mol

* * *

CC(F)CC(=O)C(O)(O)F
1. CC(F)CC(=O)C(=O)O.F; reaction energy 4.8 ± 0.7 kcal/mol, barrier 34.4 ± 0.7 kcal/mol  (loss of hydrogen fluoride)
2. C[C@@H](F)C[C@]1(O)O[C@@]1(O)F; reaction energy 23.0 ± 0.7 kcal/mol, barrier 40.7 ± 0.7 kcal/mol
3. C[C@@H](F)C[C@]1(O)O[C@]1(O)F; reaction energy 20.6 ± 0.7 kcal/mol, barrier 42.1 ± 0.7 kcal/mol
4. CC(F)CC(=O)C(=O)F.O; reaction energy 11.8 ± 0.7 kcal/mol, barrier 46.2 ± 0.7 kcal/mol  (loss of water)
5. C/C=C/C(=O)C(O)(O)F.F; reaction energy 12.1 ± 0.7 kcal/mol, barrier 55.6 ± 0.7 kcal/mol  (loss of hydrogen fluoride)
6. C=CCC(=O)C(O)(O)F.F; reaction energy 16.9 ± 0.7 kcal/mol, barrier 62.4 ± 0.7 kcal/mol  (loss of hydrogen fluoride)
7. C=C(C)F.O=CC(O)(O)F; reaction energy 30.1 ± 0.7 kcal/mol, barrier 74.9 ± 0.7 kcal/mol

* * *

CCCC(C)OC(=O)COC(F)(F)F
1. C=CCCC.O=C(O)COC(F)(F)F; reaction energy 19.4 ± 1.0 kcal/mol, barrier 49.7 ± 1.0 kcal/mol
2. C/C=C/CC.O=C(O)COC(F)(F)F; reaction energy 17.3 ± 1.0 kcal/mol, barrier 50.3 ± 1.0 kcal/mol
3. CCCC(C)O.O=C=COC(F)(F)F; reaction energy 53.0 ± 1.0 kcal/mol, barrier 78.3 ± 1.0 kcal/mol
4. CC(=O)COC(F)(F)F.CCCC=O; reaction energy 24.1 ± 1.0 kcal/mol, barrier 92.6 ± 1.0 kcal/mol
5. C[C@@H](O)C[C@H](C)C(=O)COC(F)(F)F; reaction energy 8.3 ± 1.0 kcal/mol, barrier 92.7 ± 1.0 kcal/mol
6. CCCC(C)=O.O[C]COC(F)(F)F; reaction energy 73.5 ± 1.0 kcal/mol, barrier 107.1 ± 1.0 kcal/mol